Computed reactions, easiest found (gas phase, no zero-point energy; products apart; ±0.6 kcal/mol)

reactant: C[C@@H]1SN1[C@H](N)NCF
product: CC1NS1.N/C=N/CF
barrier: 49.5 kcal/mol
reaction energy: 13.1 kcal/mol

reactant: C[C@@H]1SN1[C@H](N)NCF
product: C=N[C@@H](N)N1S[C@H]1C.F
barrier: 51.4 kcal/mol
reaction energy: 15.2 kcal/mol